Partners for CC(=O)CC=N: lowest computed barriers found (electronic energies, gas phase; relative to separate molecules; from a machine-learned potential)

| partner | products | barrier (kcal/mol) | reaction energy (kcal/mol) |
|---|---|---|---|
| ammonia | CC(N)(O)CC=N | 34.0 ± 0.5 | -8.4 ± 0.5 |
| hydrogen fluoride | CC(=O)CC(N)F | 25.8 ± 0.5 | -17.4 ± 0.5 |
| silane | CC(CC=N)O[SiH3] | 36.9 ± 0.5 | -38.0 ± 0.5 |
| phosphaethene | C=C(CC=N)OPC | 24.8 ± 0.6 | -22.2 ± 0.6 |
| cyclopentadiene | CC(=O)[C@H](C=N)[C@H]1C=CCC1 | 42.7 ± 2.1 | -19.2 ± 0.8 |
| phenol | C[C@](O)(CC=N)[C@H]1C=CC=CC1=O | 27.1 ± 0.9 | 4.4 ± 0.9 |
| hydrazine | CC(O)(CC=N)NN | 31.8 ± 0.6 | -13.9 ± 0.6 |
| nitrone | CC(=O)CC1NCN(C)O1 | 7.2 ± 0.7 | -25.7 ± 0.7 |
| furan | CC(=O)/C=C/NC1C=COC1 | 42.3 ± 0.8 | -6.8 ± 0.8 |